Isomers by computed energy, kcal/mol (electronic energies, gas phase; best shapes found; ±0.7 kcal/mol)

| isomer | energy |
|---|---|
| C#C[C@@]1(C)N[SiH2]C[C@H]1C=C | 0 |
| CC1=C=CC/C=C/C([SiH3])N1 | 45 |
| C#C[C@@]1(C)N[C@H]([SiH3])[C@H]1C=C | 46 |
| C=C=CC([SiH3])NC(C)=C=C | 54 |
| C#CC(C)(/C=C/C)NC=[SiH2] | 60 |

| isomer | energy |
|---|---|
| CCN/C=N/OCC | 0 |
| CCON(C=N)CC | 4 |
| CC/N=C/NOCC | 7 |